Loss of acetaldehyde, calculated barrier (electronic energies, gas phase; closed-shell steps only; ±1.9 kJ/mol)

(barrier; kJ/mol)
C=COS(=O)(=O)O>>CC=O.O=S(=O)=O  111
C=C/C(=C\C=O)OCC>>CC=C=CC=O.CC=O  266
CC(=O)N[SiH2]Cl>>CC=O.N=[SiH]Cl  329
CC(=O)C(C)CN>>C=CCN.CC=O  373
C=C[C@@H](C)[C@@H](C)[C@H](C)O>>C=CC(C)CC.CC=O  379
CCC(O)(Cl)C(C)=O>>CC=O.CCC(=O)Cl  386